Reactions found by calculation (gas phase, no zero-point energy; reactants and products apart; closed-shell steps only; machine-learned potential)

CC1CN[C:3]1=[S:4].NO[C][C:1]1=C[CH2:2]1 → C[C@H]1CN[C@H:3]1[S:4][C:1]1([C]ON)C=[CH:2]1 (addition): broken C2–H5; formed C1–S4, H5–C3; energy change 13 ± 4 kJ/mol; barrier 140 ± 4 kJ/mol

---

C(=[CH2:1])[C@:2]12NSC[C@H]1[CH2:3]2 → C1=[C:2]2NSCC2[CH2:3][CH2:1]1 ([1,3] shift of a group): broken C2–C3; formed C1–C3; energy change -92 ± 2 kJ/mol; barrier 240 ± 9 kJ/mol

C=C[C@@]12C[C@@H]1[CH2:1][S:2][NH:3]2 → C=C[C@@]1([NH2:3])C[C@@H]1[CH:1]=[S:2] (rearrangement): broken C1–H4, S2–N3; formed N3–H4; energy change 13 ± 2 kJ/mol; barrier 293 ± 9 kJ/mol

C=C[C@@:1]12C[C@@H:2]1CS[NH:3]2 → C=C[C:1]1=[N:3]SC[CH2:2]C1 (rearrangement): broken C1–C2, N3–H4; formed C2–H4; energy change -90 ± 2 kJ/mol; barrier 343 ± 2 kJ/mol

C=C[C@]12NS[CH2:3][C@H:2]1[CH2:1]2 → C=CC1([CH3:1])NS[CH:3]=[CH:2]1 (rearrangement): broken C1–C2, C3–H4; formed C1–H4; energy change -33 ± 2 kJ/mol; barrier 344 ± 2 kJ/mol

---

OCCC/[N:2]=C/[NH2:1] → OCCC[NH:2]C=[NH:1] ([1,3] hydrogen shift): broken N1–H3; formed N2–H3; energy change 8 ± 2 kJ/mol; barrier 212 ± 2 kJ/mol

N/C=N/C[CH2:1][CH2:2][OH:3] → N/C=N/C[CH:1]=[CH2:2].[OH2:3] (loss of water): broken C1–H4, C2–O3; formed O3–H4; energy change 65 ± 2 kJ/mol; barrier 317 ± 2 kJ/mol

OCCC/N=[CH:2]/[NH2:1] → OCCC[N+]#[C-:2].[NH3:1] (loss of ammonia): broken N1–C2, C2–H3; formed N1–H3; energy change 108 ± 2 kJ/mol; barrier 380 ± 2 kJ/mol